Easiest reactions found, calculated (gas phase, no zero-point energy; products apart; closed-shell steps only)

reaction, reaction energy, barrier (kcal/mol)
CC1(C)CN2CC2C=CO1 -> CC1(C)/C=N\C/C=C\CO1 | -6.3 ± 0.7 | 37.4 ± 0.7
CC1(C)CN2CC2C=CO1 -> CC1(C)C/N=C\C=C/CO1 | -12.4 ± 0.8 | 58.8 ± 2.1
CC1(C)CN2CC2C=CO1 -> CC1=NCC(C)(C)OC=C1 | -27.2 ± 0.7 | 60.0 ± 2.1
CC1(C)CN2CC2C=CO1 -> CC(C)=CN1CC1/C=C\O | 9.5 ± 0.7 | 63.5 ± 0.7
CC1(C)CN2CC2C=CO1 -> CC1(C)OC[C@@H]2[C@H]3CN3[C@@H]21 | 1.8 ± 0.7 | 70.5 ± 2.1
CC1(C)CN2CC2C=CO1 -> CC1(C)/C=N/CC/C=C\O1 | 2.0 ± 0.7 | 74.0 ± 2.1
CC1(C)CN2CC2C=CO1 -> C[C@@]12CNC[C@@H](C=CO1)C2 | -34.4 ± 0.7 | 91.5 ± 0.8
[SiH3]SCC(Cl)CS -> [SiH3]SC(CS)CCl | 1.3 ± 0.5 | 48.6 ± 0.5
[SiH3]SCC(Cl)CS -> Cl.[SiH3]SC/C=C/S | 19.7 ± 0.5 | 57.0 ± 0.5
[SiH3]SCC(Cl)CS -> Cl.[SiH3]S/C=C/CS | 19.3 ± 0.5 | 57.1 ± 0.5
[SiH3]SCC(Cl)CS -> Cl.[SiH3]SCCC=S | 19.4 ± 0.5 | 67.4 ± 0.5
[SiH3]SCC(Cl)CS -> C=C(Cl)CS.[SiH3]S | 22.0 ± 0.5 | 75.2 ± 0.5
[SiH3]SCC(Cl)CS -> CC(Cl)(CS)S[SiH3] | 0.6 ± 0.5 | 91.9 ± 0.5
CC(C)=C1CNCCO1 -> C=CNCC(=O)C(C)C | -7.7 ± 0.6 | 59.2 ± 0.6
CC(C)=C1CNCCO1 -> CC(C)=C1C[NH2+]C[CH-]O1 | 70.0 ± 0.6 | 74.4 ± 0.6
CC(C)=C1CNCCO1 -> CC(C)[C@@]12CN[C@@H]1CO2 | 23.3 ± 0.6 | 99.4 ± 0.7
CC(C)=C1CNCCO1 -> C=NCCOC=C(C)C | 15.6 ± 0.6 | 108.1 ± 0.7
CC1=COC(C)(C)NN1 -> CC(=N)C=O.CC(C)=N | -4.1 ± 0.6 | 33.6 ± 0.7
CC1=COC(C)(C)NN1 -> C=C(C)NNC(C)C=O | 9.4 ± 0.6 | 45.1 ± 0.6
CC1=COC(C)(C)NN1 -> CC(C)=NNC(C)C=O | -0.6 ± 0.6 | 50.0 ± 0.7